Ring opening, calculated reaction energy and barrier (gas phase, electronic energies; from a machine-learned potential)

(reaction energy, barrier; kJ/mol)
C/C([O-])=C/C1CO1 | [CH2-]O/C=C\C(C)=O | 126 ± 2 | 195 ± 1
NC(=O)C/C([O-])=C/C1CO1 | [CH2-]O/C=C\C(=O)CC(N)=O | 150 ± 3 | 209 ± 9
F[C@]1(S)SC[C@]2(CN2)C1=S | C=[NH+]C1=C([S-])C(F)(S)SC1 | -11 ± 3 | 179 ± 9
NC1=C(CO)C(Cl)N1 | N=C(N)/C(=C/Cl)CO | -89 ± 2 | 103 ± 2
CC1OC(N=C=O)=NS1 | C/C=[S+]\N=C(/[O-])N=C=O | 55 ± 3 | 127 ± 3
ON1[C]C=CC1 | C=CC=C=NO | -26 ± 2 | 129 ± 2
CC1=C(S)C(=S)C1 | C=C(C)C(S)=C=S | 19 ± 2 | 133 ± 2
N#CC12OC=C1N=CC2=O | N#CC1=C(C=O)N=CC1=O | -196 ± 3 | 83 ± 9
N#CO[C@]12C=C[C@H]1C2 | N#COC1=CC=CC1 | -205 ± 2 | 101 ± 9
N[C@H]1S[C@]12[SiH2]CNC2=S | [NH2+]=CC1([S-])[SiH2]CNC1=S | 33 ± 3 | 84 ± 3